Lowest calculated barriers found (gas phase, electronic energies; products apart; ±0.02 eV)

reaction, barrier, reaction energy (eV)
CBC1CCCC1 -> BC.C1=CCCC1 | 1.12 | 1.34
CBC1CCCC1 -> CB1CCCCC1 | 1.92 | -0.66
CBC1CCCC1 -> B=C.C1CCCC1 | 2.64 | 2.09